Calculated reactions, lowest barriers found (gas phase, electronic energies; reactants and products apart)

C=CC(=C)C.COCCBr
  C/C=C(/C)CC(CBr)OC   barrier 48.4 ± 2.1 kcal/mol, ΔE = -22.7 ± 0.7 kcal/mol
  COCC(Br)CC=C(C)C   barrier 55.7 ± 2.1 kcal/mol, ΔE = -23.1 ± 0.7 kcal/mol
  C/C=C(/C)CCOCCBr   barrier 56.0 ± 2.1 kcal/mol, ΔE = -22.3 ± 0.7 kcal/mol
  Br.C=C/C(C)=C\CCOC   barrier 64.6 ± 0.7 kcal/mol, ΔE = -3.6 ± 0.7 kcal/mol
  C=C(C)[C@H](C)[C@@H](Br)COC   barrier 89.8 ± 0.7 kcal/mol, ΔE = -19.7 ± 0.7 kcal/mol


C=CC(=C)C.Fc1ccc(CBr)cc1
  CC1=CC[C@H]2C(CBr)=CC=C(F)[C@H]2C1   barrier 36.3 ± 1.0 kcal/mol, ΔE = -11.9 ± 1.0 kcal/mol
  C=C=C(C)CC1(F)C=CC(CBr)=CC1   barrier 61.5 ± 1.0 kcal/mol, ΔE = +19.8 ± 1.0 kcal/mol


C=CC(=C)C.CBr
  CC(C)=CCCBr   barrier 54.0 ± 2.1 kcal/mol, ΔE = -22.6 ± 0.5 kcal/mol
  C/C=C(/C)CCBr   barrier 54.1 ± 2.1 kcal/mol, ΔE = -22.2 ± 0.5 kcal/mol
  Br.C=CC(=C)CC   barrier 63.7 ± 0.6 kcal/mol, ΔE = -3.0 ± 0.5 kcal/mol
  C=C(C)C(Br)CC   barrier 65.1 ± 0.5 kcal/mol, ΔE = -23.7 ± 0.5 kcal/mol